Lowest calculated barriers found (electronic energies, gas phase; products apart; from a machine-learned potential)

Reactant: NS(=O)(=O)CC(F)F
Product: N=S(=O)(O)CC(F)F
Barrier: 200 ± 2 kJ/mol
Reaction energy: +109 ± 2 kJ/mol

Reactant: NS(=O)(=O)CC(F)F
Product: N.O=S(=O)=CC(F)F
Barrier: 262 ± 2 kJ/mol
Reaction energy: +179 ± 2 kJ/mol

Reactant: NS(=O)(=O)CC(F)F
Product: NS(=O)(O)=CC(F)F
Barrier: 264 ± 2 kJ/mol
Reaction energy: +184 ± 2 kJ/mol

Reactant: NS(=O)(=O)CC(F)F
Product: F.NS(=O)(=O)/C=C/F
Barrier: 286 ± 2 kJ/mol
Reaction energy: +94 ± 2 kJ/mol

Reactant: NS(=O)(=O)CC(F)F
Product: CC(F)F.N=S(=O)=O
Barrier: 365 ± 2 kJ/mol
Reaction energy: +136 ± 2 kJ/mol

Reactant: NS(=O)(=O)CC(F)F
Product: C=CF.NS(=O)(=O)F
Barrier: 380 ± 2 kJ/mol
Reaction energy: +85 ± 2 kJ/mol

Reactant: NS(=O)(=O)CB(O)O
Product: C=S(N)(=O)OB(O)O
Barrier: 145 ± 2 kJ/mol
Reaction energy: +105 ± 2 kJ/mol

Reactant: NS(=O)(=O)CB(O)O
Product: N=S(=O)(O)CB(O)O
Barrier: 195 ± 2 kJ/mol
Reaction energy: +88 ± 2 kJ/mol

Reactant: NS(=O)(=O)CB(O)O
Product: N.O=S(=O)=CB(O)O
Barrier: 262 ± 2 kJ/mol
Reaction energy: +143 ± 2 kJ/mol

Reactant: NS(=O)(=O)CB(O)O
Product: CB(O)O.N=S(=O)=O
Barrier: 360 ± 2 kJ/mol
Reaction energy: +175 ± 2 kJ/mol

Reactant: NS(=O)(=O)CC1CO1
Product: N=S(=O)(O)CC1CO1
Barrier: 202 ± 2 kJ/mol
Reaction energy: +98 ± 2 kJ/mol

Reactant: NS(=O)(=O)CC1CO1
Product: NS(=O)(=O)/C=C/CO
Barrier: 257 ± 2 kJ/mol
Reaction energy: -31 ± 2 kJ/mol

Reactant: NS(=O)(=O)CC1CO1
Product: NS(=O)(=O)/C=C\CO
Barrier: 260 ± 2 kJ/mol
Reaction energy: -24 ± 2 kJ/mol

Reactant: NS(=O)(=O)CC1CO1
Product: NS(=O)(=O)CCC=O
Barrier: 263 ± 9 kJ/mol
Reaction energy: -94 ± 2 kJ/mol

Reactant: NS(=O)(=O)CC1CO1
Product: CC(=O)CS(N)(=O)=O
Barrier: 265 ± 9 kJ/mol
Reaction energy: -115 ± 2 kJ/mol

Reactant: NS(=O)(=O)CC1CO1
Product: N.O=S(=O)=CC1CO1
Barrier: 271 ± 2 kJ/mol
Reaction energy: +176 ± 2 kJ/mol

Reactant: NS(=O)(=O)CC1CO1
Product: NS(=O)(O)=CC1CO1
Barrier: 283 ± 2 kJ/mol
Reaction energy: +196 ± 2 kJ/mol

Reactant: NS(=O)(=O)CC1CO1
Product: C=CCOS(N)(=O)=O
Barrier: 327 ± 9 kJ/mol
Reaction energy: -45 ± 2 kJ/mol

Reactant: CC(=O)CCS(N)(=O)=O
Product: CC(=O)CCS(=N)(=O)O
Barrier: 198 ± 3 kJ/mol
Reaction energy: +104 ± 3 kJ/mol

Reactant: CC(=O)CCS(N)(=O)=O
Product: CC1(O)CC=S(N)(=O)O1
Barrier: 240 ± 3 kJ/mol
Reaction energy: +200 ± 3 kJ/mol

Reactant: CC(=O)CCS(N)(=O)=O
Product: CC(=O)CC=S(N)(=O)O
Barrier: 289 ± 3 kJ/mol
Reaction energy: +181 ± 3 kJ/mol

Reactant: CC(=O)CCS(N)(=O)=O
Product: C=C(O)CCS(N)(=O)=O
Barrier: 293 ± 3 kJ/mol
Reaction energy: +50 ± 3 kJ/mol

Reactant: CC(=O)CCS(N)(=O)=O
Product: C/C(O)=C/CS(N)(=O)=O
Barrier: 309 ± 3 kJ/mol
Reaction energy: +34 ± 3 kJ/mol